Addition: 15 computed examples (gas phase, no zero-point energy; relative to separate molecules; closed-shell steps only)

barrier, reaction energy in kcal/mol
- CC1C=C(Cl)C1.S=C1CC2=C1C2 → C[C@@H]1C=C(Cl)[C@H]1[C@]12CC(=S)[C@H]1C2: -1 ± 1, -94 ± 1
- CC1C=C(Cl)C1.S=C1CC2=C1C2 → C[C@@H]1C=C(Cl)[C@H]1[C@@]12C[C@@H]1CC2=S: 1 ± 1, -95 ± 1
- CC(F)SC=O.SC1=CN1 → C[C@@H](F)SCO[C@H]1N=C1S: 21 ± 1, -41 ± 1
- CC1=C(N=S)N(C)O1.C[C@@H]1C[C@@]1(F)S → C[C@@H]1C[C@@]1(F)SS/N=C1\[C@@H](C)ON1C: 22 ± 2, -40 ± 2
- CCO.COP(=O)(OC)OCS(C)=O → CCOP(O)(OC)(OC)OCS(C)=O: 29 ± 1, 9 ± 1
- COP(=O)(OC)OCOc1ccccc1.O=[O+][O-] → COP(=O)(OC)OC(OOO)Oc1ccccc1: 30 ± 2, -54 ± 1
- C/C=C/C(C)C.S=C1NCC1Cl → CC[C@@H](SC1=NC[C@H]1Cl)C(C)C: 31 ± 1, -13 ± 1
- NCC1C=NC1.O=C(Br)C1=COO1 → O[C@@](Br)(NC[C@@H]1C=NC1)C1=COO1: 31 ± 1, -6 ± 1
- C#CC(O)SC.C#CC(S)Cl → CSC(O)=C=C/C=C/C(S)Cl: 31 ± 1, -51 ± 1
- COP(=O)(OC)OCCC(C)=O.N → COP(=O)(OC)OCCC(C)(N)O: 34 ± 1, -7 ± 1
- C=CO.COP(=O)(OC)OCCCl → COP(O)(CC=O)(OC)OCCCl: 34 ± 1, 19 ± 1
- COP(=O)(OC)OCOC(C)=O.O → COP(O)(O)(OC)OCOC(C)=O: 36 ± 1, 15 ± 1
- CC(Br)C(=O)Br.N#C[Si](O)(F)Cl → C[C@@H](Br)[C@](O)(Br)O[Si@@](F)(Cl)C#N: 41 ± 1, -3 ± 1
- C/C(F)=C\SS.CONCC#N → CON(CC#N)C(C)(F)CSS: 43 ± 1, -28 ± 1
- COP(=O)(OC)OC.c1c[nH]cn1 → CO[PH](OC)(OC)Oc1ncc[nH]1: 88 ± 1, 36 ± 1